Easiest reactions found, calculated (gas phase, electronic energies; products apart; closed-shell steps only; machine-learned potential)

product, barrier, reaction energy (kcal/mol)

**C=C1CN(C=O)C1**
C=C1CN=COC1	48.9 ± 0.5	-8.1 ± 0.5
C=C(C)CN=C=O	57.8 ± 2.1	-23.1 ± 0.5
C=C1CNC1.[C-]#[O+]	85.8 ± 0.5	15.8 ± 0.5
C=C=C.C=NC=O	88.0 ± 0.5	35.1 ± 0.5
**CNCC(F)OC**
CN/C=C/OC.F	55.7 ± 0.5	19.5 ± 0.5
C.C=NCC(O)F	91.5 ± 0.5	3.6 ± 0.5
CNC(F)COC	99.2 ± 0.5	1.6 ± 0.5